Substituent effects on [R]CC(N)=O with hydroxylamine (addition), computed (gas phase, no zero-point energy; relative to separate molecules; closed-shell steps only; lowest routes found; ±3 kJ/mol)

R = methoxymethyl: COCCC(N)=O.NO → COCCC(N)(O)NO

barrier, kJ/mol
COCCC(N)=O.NO → COCCC(N)(O)NO: 162
NC(=O)Cc1cccs1.NO → NC(O)(Cc1cccs1)NO: 175
N#CCCC(N)=O.NO → N#CCCC(N)(O)NO: 191
NC(=O)CCC(=O)O.NO → NC(O)(CCC(=O)O)NO: 140
NC(=O)CCCl.NO → NC(O)(CCCl)NO: 187
NC(=O)Cc1ccco1.NO → NC(O)(Cc1ccco1)NO: 162